Isomers, calculated energies in kJ/mol (electronic energies, gas phase; best shapes found; machine-learned potential, ±3 kJ/mol)

| isomer | energy |
|---|---|
| C[C@H]1C=NC[C@H]1C | 0 |
| CC1CC=CNC1 | 1 |
| CC1=CNCC1C | 15 |
| C=CCC(C)C=N | 65 |
| C=CC/N=C/CC | 84 |
| C=CCN/C=C/C | 97 |
| [CH2-]/C=C\[NH2+]/C=C/C | 322 |

| isomer | energy |
|---|---|
| FC(F)(F)/C=C\NC1=CCC=C1 | 0 |
| C#CC(C=C)N/C=C\C(F)(F)F | 176 |
| C#C[C@H]1[C@H](C)N1/C=C\C(F)(F)F | 212 |

| isomer | energy |
|---|---|
| OBCO/C(Cl)=C/CCl | 0 |
| O=C(Cl)C([BH2-]C=[OH+])CCl | 160 |
| ClC/C=C(\Cl)OC1[BH2-][OH+]1 | 225 |

| isomer | energy |
|---|---|
| C[C@H]1CC=N[C@H]1c1ccncc1 | 0 |
| N=CCC/C=C/c1ccncc1 | 61 |
| N=CCC/C=C\c1ccncc1 | 66 |
| C=CNC(C=C)c1ccncc1 | 107 |
| C=C[C@H]1N[C@@H]2C[C@@H]3C=C1[C@H]2C=N3 | 221 |